Isomers, calculated energies in kcal/mol (electronic energies, gas phase; best shapes found)

[N-]=[N+]=NCOc1ccccc1  0
N=N/N=C\Oc1ccccc1  11 ± 1
[N-]=[NH+]/N=C/Oc1ccccc1  30 ± 1
C=N/N=N\C1C=CC=CC1=O  34 ± 1
C=N/N=N\Oc1ccccc1  35 ± 1

CC[C@H]1S[C@H]1F  0
CC/C=C(/F)S  2 ± 1
FCC/C=C\S  3 ± 1
F/C=C\CCS  4 ± 1
FC(S)C1CC1  8 ± 1

C=C1ON2CCC1(C)C2  0
C#CC1(C)CCN(O)C1  25 ± 1
C#CC(C)(C)CCN=O  40 ± 1
C#CC(C)(CC)CN=O  41 ± 1

C/N=C(\C)[C@](S)(Cl)C[C@H](O)S  0
C/[NH+]=C(\C)[C@]([S-])(Cl)C[C@H](O)S  5 ± 1
C/N=C(\C)[C-](CC(O)S)[SH+]Cl  23 ± 1

FN1CN2CC[C@H]3CN1C[C@H]32  0
C=C[C@H]1CN2C[C@H]1NCN2F  14 ± 1
C[C@H]1[C@H]2CN3C[C@H]2N1CN3F  16 ± 1
C=C[C@H]1CN([N-]F)C[C@H]1[NH+]=C  65 ± 2

C=NN1SC(=O)SC1N  0
N/C=N/N1COC(=S)S1  13 ± 1
NC1N=NCOC(=S)S1  24 ± 1

C=C[C@]1(F)C[C@@H](S)[C@@]1(F)CC  0
C=C[C@@](C)(F)[C@@](F)(C=S)CC  1 ± 1
C=C[C@](F)(CC=S)[C@H](F)CC  1 ± 1

C=C(NC)C(C)=S  0
C=C(S)/C(C)=N\C  1 ± 1
C=C(S)C(=C)NC  2 ± 1
C=C1SC1(C)NC  6 ± 1
CNC1=C(S)CC1  8 ± 1
C[NH2+]C1=C([S-])CC1  30 ± 1

CC1(F)OC=NN1N  0
C/C(F)=N/NNC=O  2 ± 1
CC(F)(N=N)OC=N  5 ± 1

[C-]#[N+]CCCBr  0
CN=C=CCBr  10 ± 1
BrCCC1=NC1  18 ± 1
CC(Br)C1=NC1  18 ± 1